Lowest calculated barriers found (gas phase, electronic energies; products apart; closed-shell steps only)

BrC[C@H]1C[C@H]2COC1=N2

| product | barrier (kcal/mol) | reaction energy (kcal/mol) | kind |
|---|---|---|---|
| BrC[C@H]1C[C@H]2CO[C]N12 | 16 ± 1 | -25 ± 1 | [1,2] shift of a group |
| BrC/C=C1\OCC2CN12 | 25 ± 2 | -46 ± 1 | [1,3] shift of a group |
| BrC[C@H]1C[C@]12N=CCO2 | 30 ± 2 | -53 ± 1 | [1,3] shift of a group |
| O=C[C@@H]1C[C@H](CBr)[C]N1 | 48 ± 2 | -41 ± 1 |  |
| BrCC1=C2NC(CO2)C1 | 49 ± 2 | 0 ± 1 | [1,3] hydrogen shift |

CCNNC(C)OC

| product | barrier (kcal/mol) | reaction energy (kcal/mol) | kind |
|---|---|---|---|
| C/C=N\NCC.CO | 53 ± 1 | 9 ± 1 | loss of methanol |
| C/C=N/NCC.CO | 57 ± 1 | 10 ± 1 | loss of methanol |
| CC=N.COC(C)N | 74 ± 1 | -10 ± 1 |  |

CP(C)N/C=C/O

| product | barrier (kcal/mol) | reaction energy (kcal/mol) | kind |
|---|---|---|---|
| CP(C)NCC=O | 61 ± 1 | -9 ± 1 | [1,3] hydrogen shift |
| CP(C)/N=C/CO | 63 ± 1 | -1 ± 1 | [1,3] hydrogen shift |
| C/P=[NH+]\[CH-]C(C)O | 68 ± 1 | 18 ± 1 | [1,4] shift of a group |
| C#CNP(C)C.O | 75 ± 1 | 25 ± 1 | loss of water |